Calculated start, saddle point and product (gas phase, electronic energies; ±0.6 kcal/mol)

CC(=O)[C@@]1(F)N=C[C@@H]1C → C/C=C\N=C(\F)C(C)=O (ring opening)

Start (Å)
C -0.4 -2.4 1.3
C -0.5 -0.9 1.2
O -0.9 -0.1 2.0
C -0.1 -0.3 -0.2
F 1.0 -1.0 -0.7
N -1.3 -0.3 -1.1
C -1.2 1.0 -1.1
C 0.0 1.3 -0.3
C 1.3 1.8 -1.0
H -0.9 -2.7 2.2
H -0.9 -2.8 0.4
H 0.6 -2.7 1.3
H -1.9 1.7 -1.6
H -0.1 1.8 0.7
H 2.1 1.6 -0.4
H 1.4 1.2 -1.9
H 1.2 2.8 -1.2

Saddle point (Å), 30.9 kcal/mol above the start
C -0.0 -2.1 1.4
C -0.8 -0.9 0.8
O -1.7 -0.4 1.4
C -0.4 -0.6 -0.6
F 0.5 -1.5 -1.1
N -1.2 -0.0 -1.5
C -1.3 1.2 -0.9
C -0.0 1.5 -0.2
C 1.3 1.5 -0.9
H -0.4 -2.2 2.4
H -0.2 -3.0 0.8
H 1.0 -1.9 1.4
H -2.2 1.8 -0.9
H -0.1 2.1 0.7
H 2.1 1.2 -0.3
H 1.3 0.9 -1.8
H 1.5 2.6 -1.2

Product (Å), -7.7 kcal/mol from the start
C -1.0 -3.1 0.9
C -0.9 -1.6 0.8
O -1.6 -0.9 1.5
C 0.0 -1.1 -0.2
F 0.6 -2.1 -0.9
N 0.4 0.1 -0.5
C -0.1 1.2 0.2
C 0.3 2.5 -0.2
C 1.3 2.7 -1.3
H -1.7 -3.4 1.7
H -1.4 -3.5 -0.1
H -0.0 -3.6 1.1
H -0.8 1.1 1.0
H -0.1 3.3 0.4
H 2.1 3.3 -0.9
H 1.6 1.8 -1.8
H 0.8 3.4 -2.1

Changing bonds at start, saddle and product (Å; atoms numbered as listed): C4–C8 1.55, 2.15, 3.53